Isomers by computed energy, kJ/mol (gas phase, no zero-point energy; best shapes found; from a machine-learned potential, ±3 kJ/mol)

| isomer | energy |
|---|---|
| C=C(C)N(C)C/C=C/C | 0 |
| C=C(C)N(C)C/C=C\C | 6 |
| C=CC(CNC)C(=C)C | 10 |
| C=CC1CN(C)C1(C)C | 17 |

| isomer | energy |
|---|---|
| C/C=N\BNC | 0 |
| CC1[BH-]2N1[NH+]2C | 280 |
| C/C=[BH-]\N=[NH+]\C | 308 |
| CNN1BC1C | 308 |
| C/C=[BH-]\N=[NH+]/C | 313 |
| CN[N+]1=C(C)[BH2-]1 | 340 |

| isomer | energy |
|---|---|
| CC1(C)NCCC1C=N | 0 |
| C=C(C)C(C=N)CCN | 59 |
| C=NC(C)(C)C(C)C=N | 62 |
| C=C(C)NCC/C=C/N | 69 |

| isomer | energy |
|---|---|
| CC/N=N/C(C)=C=NC | 0 |
| CCN/N=C(/C)C1=NC1 | 20 |
| CC/N=N/C(C)=C1/CN1 | 53 |